Computed reactions, easiest found (gas phase, no zero-point energy; reactants and products apart; closed-shell steps only)

**CC(=O)C1(O)CCNO1**

| product | barrier (kcal/mol) | reaction energy (kcal/mol) |
|---|---|---|
| CC(=O)C(=O)CCNO | 47.9 ± 0.6 | 5.6 ± 0.6 |
| C[C@]1(O)N2CC[C@@]1(O)O2 | 73.4 ± 0.6 | 18.3 ± 0.6 |
| CCNOC(=O)C(C)=O | 87.6 ± 0.6 | 1.2 ± 0.6 |


**CC1OCN(C)SP1**

| product | barrier (kcal/mol) | reaction energy (kcal/mol) |
|---|---|---|
| CC1OC[NH+](C)P1[S-] | 43.1 ± 0.6 | -11.2 ± 0.6 |
| CC1OCN(C)[PH]1=S | 56.0 ± 2.1 | -22.0 ± 0.6 |
| C/C=P/SN(C)CO | 57.0 ± 0.6 | 13.0 ± 0.6 |
| C=CPSN(C)CO | 72.6 ± 0.6 | 16.3 ± 0.6 |


**CC(C)C(Cl)=C=CO**

| product | barrier (kcal/mol) | reaction energy (kcal/mol) |
|---|---|---|
| CC(C)C#CC=O.Cl | 28.8 ± 0.6 | 9.5 ± 0.6 |
| CC(C)/C(Cl)=C/C=O | 44.0 ± 0.6 | -24.5 ± 0.6 |
| CC(C)/C(Cl)=C\C=O | 47.8 ± 0.6 | -23.5 ± 0.6 |
| C[C@H]1C[C@@]1(Cl)/C=C/O | 55.2 ± 2.1 | -5.9 ± 0.6 |
| CC(C)=C=C=CO.Cl | 56.4 ± 0.6 | 21.5 ± 0.6 |
| C=CC.OCC#CCl | 69.4 ± 0.6 | 38.2 ± 0.6 |
| CCC.O=CC#CCl | 94.7 ± 0.6 | 27.6 ± 0.6 |


**CN1CC(C)(F)C1**

| product | barrier (kcal/mol) | reaction energy (kcal/mol) |
|---|---|---|
| C=C(C)F.C=NC | 64.6 ± 2.1 | 15.0 ± 0.5 |
| C=C1CN(C)C1.F | 65.6 ± 0.5 | 21.4 ± 0.5 |
| C=C(F)CN(C)C | 104.0 ± 0.5 | 3.1 ± 0.5 |


**CN[C@H](F)C1=C[C@H](O)C1**

| product | barrier (kcal/mol) | reaction energy (kcal/mol) |
|---|---|---|
| C=C(/C=C/O)C(F)NC | 27.2 ± 0.6 | -10.9 ± 0.6 |
| C/N=C/C1=CC(O)C1.F | 40.8 ± 0.6 | 10.0 ± 0.6 |
| C=C(/C=C\O)C(F)NC | 43.2 ± 0.6 | -14.1 ± 0.6 |
| C=C(CC=O)C(F)NC | 74.0 ± 0.6 | -17.0 ± 0.6 |
| CNC(F)/C(C)=C/C=O | 76.2 ± 0.6 | -19.7 ± 0.6 |


**NCC1=C(N)N(Br)S1.O=NSC1=CC1**

| product | barrier (kcal/mol) | reaction energy (kcal/mol) |
|---|---|---|
| N=C1N(Br)SC1(CN)C1(SN=O)CC1 | 33.9 ± 1.0 | -56.5 ± 1.0 |